Lowest calculated barriers found (gas phase, electronic energies; reactants and products apart; closed-shell steps only; machine-learned potential)

CPC1NCS1.O=C(F)S

| product | barrier (kcal/mol) | reaction energy (kcal/mol) | kind |
|---|---|---|---|
| CP[C@H]1SCN1[C@](O)(F)S | 30.7 ± 0.7 | -6.2 ± 0.7 | addition |


C#CCC(=C)CC(C)(C)CN

| product | barrier (kcal/mol) | reaction energy (kcal/mol) | kind |
|---|---|---|---|
| C#CCC(C)(C)CN.C=C=C | 67.9 ± 0.8 | 33.7 ± 0.8 |  |
| C#C/C=C(\C)CC(C)(C)CN | 85.1 ± 0.8 | -6.6 ± 0.8 | [1,3] hydrogen shift |
| C.C#CCC(=C)/C=C(\C)CN | 109.4 ± 0.8 | 18.0 ± 0.8 | loss of methane |


O=C=N[C@H]1C[C@@H]1F

| product | barrier (kcal/mol) | reaction energy (kcal/mol) | kind |
|---|---|---|---|
| C=C/C=N\C(=O)F | 54.1 ± 0.5 | -11.4 ± 0.5 |  |
| C=CC(F)N=C=O | 56.0 ± 0.5 | -12.0 ± 0.5 |  |
| N#COC/C=C/F | 63.9 ± 0.5 | 16.2 ± 0.5 |  |
| C=C(F)/C=N\C=O | 64.3 ± 0.5 | 5.1 ± 0.5 |  |
| C=CC(F)OC#N | 65.2 ± 0.5 | 12.6 ± 0.5 |  |
| O=C/N=C\C=C\F | 65.6 ± 0.5 | 4.4 ± 0.5 |  |
| O=C1N=CCC1F | 66.0 ± 0.5 | -13.3 ± 0.5 | [1,3] shift of a group |
| FC1C=C1.N#CO | 73.8 ± 0.5 | 57.9 ± 0.5 |  |
| F.O=C=NC1C=C1 | 78.0 ± 0.5 | 31.5 ± 0.5 | loss of hydrogen fluoride |


CCC(CN)C(=O)OC

| product | barrier (kcal/mol) | reaction energy (kcal/mol) | kind |
|---|---|---|---|
| C=N.CC/C=C(/O)OC | 54.5 ± 0.6 | 51.8 ± 0.6 |  |
| CC[C@H]1CN[C@]1(O)OC | 60.0 ± 0.7 | 26.7 ± 0.6 |  |
| C=CCC.COC(N)=O | 73.6 ± 0.6 | 11.2 ± 0.6 |  |
| C=C.CO/C(O)=C\CN | 74.0 ± 0.6 | 56.0 ± 0.6 | loss of ethylene |
| C=O.CCC([C]O)CN | 108.0 ± 0.6 | 86.5 ± 0.6 | loss of formaldehyde |


CC[C@H]1N=NC(=O)[C@H]1OC

| product | barrier (kcal/mol) | reaction energy (kcal/mol) | kind |
|---|---|---|---|
| CC/C=C\OC.N#N.[C-]#[O+] | 25.4 ± 0.7 | -32.1 ± 0.7 |  |
| CCC(=[N+]=[N-])C(C=O)OC | 80.2 ± 0.7 | 18.0 ± 0.7 |  |
| CO[C@@H]1C(O)=NN2[C@@H]1[C@H]2C | 83.5 ± 2.1 | 15.9 ± 0.7 |  |
| CCC1=NN=C(O)C1OC | 92.5 ± 0.8 | -2.7 ± 0.7 | [1,5] hydrogen shift |


CCCSC1=C(S)C1F

| product | barrier (kcal/mol) | reaction energy (kcal/mol) | kind |
|---|---|---|---|
| CCCSC1=CC1=S.F | 37.4 ± 0.6 | 1.7 ± 0.6 | loss of hydrogen fluoride |
| CCCS/C(C=S)=C/F | 47.9 ± 0.7 | -20.7 ± 0.6 |  |
| C=CC.F[C@H]1C(=S)[C@@H]1S | 53.2 ± 0.6 | 26.9 ± 0.7 | loss of propene |
| C=CC.F[C@H]1C(=S)[C@H]1S | 56.0 ± 0.6 | 28.1 ± 0.7 | loss of propene |
| C=CC.FC1C(S)=C1S | 70.1 ± 0.6 | 25.7 ± 0.6 | loss of propene |
| CCCF.S=C1C=C1S | 83.9 ± 0.7 | 16.3 ± 0.7 |  |